Calculated reaction energies (gas phase, electronic energies; reactants and products apart; closed-shell steps only; machine-learned potential)

reaction, reaction energy (eV)
N#CCN1C[SiH2]1>>N#CC[NH+]1C[SiH-]1  +0.47 ± 0.02
N#CCN1C[SiH2]1>>C=NC[SiH2]C#N  -0.76 ± 0.02
N#CCN1C[SiH2]1>>C[SiH2]/N=C/C#N  -1.25 ± 0.02
N#CCN1C[SiH2]1>>C[SiH2]/N=C\C#N  -1.22 ± 0.02
N#CCN1C[SiH2]1>>C1=N[SiH2]1.C=C=N  +1.82 ± 0.02
N#CCN1C[SiH2]1>>C=C=N.C=[N+]=[SiH-]  +1.54 ± 0.02
C[C@H]1[C@](C)(F)[C@@]1(F)Cl>>C/C=C(/F)C(C)(F)Cl  -0.41 ± 0.02
C[C@H]1[C@](C)(F)[C@@]1(F)Cl>>CC1=C(C)C1(F)Cl.F  +0.79 ± 0.02
C[C@H]1[C@](C)(F)[C@@]1(F)Cl>>C=C1[C@H](C)[C@]1(F)Cl.F  +1.02 ± 0.02
C[C@H]1[C@](C)(F)[C@@]1(F)Cl>>CC1=C(Cl)C1(C)F.F  +0.97 ± 0.02
C[C@H]1[C@](C)(F)[C@@]1(F)Cl>>C[C@@H]1C(F)(F)[C@]1(C)Cl  -0.21 ± 0.02
N#C[C@H](O)[C@@H]1CC=C1N>>C=C/C(N)=C/C(O)C#N  -0.28 ± 0.03
N#C[C@H](O)[C@@H]1CC=C1N>>N#C[C@@H]1O[C@H]2C[C@@H]1[C@@H]2N  +0.25 ± 0.03
N#C[C@H](O)[C@@H]1CC=C1N>>NC1=CCC1C=O.[C-]#[NH+]  +1.47 ± 0.03
N#C[C@H](O)[C@@H]1CC=C1N>>N#CC(O)CCC=C=N  +0.13 ± 0.03
CSC(=S)C#N.C[Si](C)(S)CN>>CSC(=C=N)SS[Si](C)(C)CN  +0.02 ± 0.04
CSC(=S)C#N.C[Si](C)(S)CN>>CSC(=S)S[Si](C)(C)CN.[C-]#[NH+]  +0.58 ± 0.04
C#CSC(=S)PO>>O[PH]1=C[C]SC1=S  +0.47 ± 0.02
C#CSC(=S)PO>>C#CS/C(S)=P\O  +0.20 ± 0.02
C#CSC(=S)PO>>C#CS.OP=C=S  +1.44 ± 0.02
C=C1C(=N)CN/C1=N\SC>>CS/N=C1\[NH+]=CC([NH-])=C1C  +1.15 ± 0.09
C=C1C(=N)CN/C1=N\SC>>C=C(C#N)/C(=N/SC)NC  +0.28 ± 0.03
C=C1C(=N)CN/C1=N\SC>>C=C/C(=N/SC)NCC#N  +0.42 ± 0.03
CC1NN(C)S1>>C/N=[NH+]/C(C)[S-]  +0.10 ± 0.02
CC1NN(C)S1>>C/C=[NH+]/N(C)[S-]  +0.29 ± 0.02
CC1NN(C)S1>>C/C=[NH+]\N(C)[S-]  +0.62 ± 0.02
CC1NN(C)S1>>C/N=S1\NC1C  +0.33 ± 0.02
CC1NN(C)S1>>C[C-]1N[NH+](C)S1  +2.84 ± 0.02
C/C(S)=C(/C)[SiH2][SiH2]C(C)Cl>>C/C(S)=C(/C)[SiH2]C(C)[SiH2]Cl  -1.73 ± 0.03
C/C(S)=C(/C)[SiH2][SiH2]C(C)Cl>>CC[SiH](Cl)[SiH2]/C(C)=C(\C)S  -1.68 ± 0.03
C/C(S)=C(/C)[SiH2][SiH2]C(C)Cl>>CC(=S)[C@H](C)[SiH2][SiH2][C@@H](C)Cl  -0.11 ± 0.03
C/C(S)=C(/C)[SiH2][SiH2]C(C)Cl>>CC(=S)[C@H](C)[SiH2][SiH2][C@H](C)Cl  -0.13 ± 0.03
C/C(S)=C(/C)[SiH2][SiH2]C(C)Cl>>C=C[SiH2][SiH2]/C(C)=C(\C)S.Cl  +0.82 ± 0.03
C/C(S)=C(/C)[SiH2][SiH2]C(C)Cl>>C/C=[SiH]/[SiH2]/C(C)=C(\C)S.Cl  +1.45 ± 0.03
C/C(S)=C(/C)[SiH2][SiH2]C(C)Cl>>C=C=C(C)[SiH2][SiH2]C(C)Cl.S  +1.42 ± 0.03
CC(C)/C(N)=C\O>>CC(C)C(=N)CO  -0.20 ± 0.02
CC(C)/C(N)=C\O>>C.C/C=C(/N)C=O  +0.21 ± 0.02
CC(C)/C(N)=C\O>>CCC.N=C=CO  +1.54 ± 0.02
CC=C=C1CC(=S)C1>>CC#C[C@@]12C[C@]1(S)C2  +0.80 ± 0.02
CCSC(O)CF>>CCS.O=CCF  +0.74 ± 0.02
CCSC(O)CF>>C=C(O)SCC.F  +0.37 ± 0.02
CCSC(O)CF>>CCS/C=C\F.O  +0.62 ± 0.02
CCSC(O)CF>>CCSC=O.CF  +0.35 ± 0.02
CC(C)(N)C(O)=C1CC1>>CC(C)(N)C(=O)C1CC1  -0.98 ± 0.03
CC(C)(N)C(O)=C1CC1>>CC(C)=C(O)C1=CC1.N  +1.25 ± 0.03
CC(C)(N)C(O)=C1CC1>>CC(C)(N)C#CCCO  0.00 ± 0.03